Easiest reactions found, calculated (gas phase, electronic energies; products apart; from a machine-learned potential)

From C=C/C=N/C(C)(C)[SiH3]
1. C=C[CH-][N+]([SiH3])=C(C)C; barrier 28.6 ± 0.6 kcal/mol, reaction energy 20.8 ± 0.6 kcal/mol
2. C/C=C\N1[SiH2]C1(C)C; barrier 38.7 ± 0.6 kcal/mol, reaction energy 2.6 ± 0.6 kcal/mol
3. CC(C)([SiH3])N1C=CC1; barrier 50.1 ± 0.6 kcal/mol, reaction energy 22.9 ± 0.6 kcal/mol
4. C=C/C=[NH+]/C(C)(C)[SiH2-]; barrier 55.1 ± 0.6 kcal/mol, reaction energy 39.0 ± 2.1 kcal/mol
5. C=CCN1[SiH2]C1(C)C; barrier 57.5 ± 0.6 kcal/mol, reaction energy 9.7 ± 0.6 kcal/mol
6. CC(C)=N/C=C\C[SiH3]; barrier 61.4 ± 0.6 kcal/mol, reaction energy -7.1 ± 0.6 kcal/mol
7. C/C=C/N1[SiH2]C1(C)C; barrier 66.0 ± 0.6 kcal/mol, reaction energy 3.2 ± 0.6 kcal/mol
8. C=C/C=N/[SiH2]C(C)C; barrier 71.9 ± 0.6 kcal/mol, reaction energy -21.5 ± 0.6 kcal/mol
From C/C(S)=C\C(C)N
1. C=C(S)/C=C/C.N; barrier 49.7 ± 0.5 kcal/mol, reaction energy 12.1 ± 0.5 kcal/mol
2. C/C=C/C(C)=S.N; barrier 50.1 ± 0.5 kcal/mol, reaction energy 6.4 ± 0.5 kcal/mol
3. CC(=S)CC(C)N; barrier 54.4 ± 0.5 kcal/mol, reaction energy -4.4 ± 0.5 kcal/mol
4. C=C/C=C(\C)S.N; barrier 72.3 ± 0.5 kcal/mol, reaction energy 12.0 ± 0.5 kcal/mol
5. C[C@H]1N[C@@H]1[C@H](C)S; barrier 74.6 ± 0.5 kcal/mol, reaction energy 10.2 ± 0.5 kcal/mol